Substituent effects on [R]CN=C=S with hydroxide (substitution at carbon), calculated (gas phase, no zero-point energy; relative to the pair in contact; products in contact; lowest routes found; machine-learned potential)

R = cyclopropyl: S=C=NCC1CC1.[OH-] → N#C[S-].OCC1CC1

| R | barrier (kcal/mol) | reaction energy (kcal/mol) |
|---|---|---|
| H | 11.9 ± 0.4 | -39.6 ± 0.3 |
| 2-thienyl | 13.9 ± 0.7 | -48.0 ± 0.7 |
| cyanomethyl | 15.3 ± 0.6 | -39.0 ± 0.6 |
| 4-aminophenyl | 17.7 ± 0.8 | -41.7 ± 0.8 |
| cyclopropyl | 17.9 ± 0.6 | -36.7 ± 0.6 |